Loss of propene: 12 computed examples (gas phase, electronic energies; products apart; closed-shell steps only; machine-learned potential)

(reaction energy, barrier; kcal/mol)
- CC(O)C[SiH2]NCN → C=CC.NCN[SiH2]O: -11.8 ± 0.6, 32.7 ± 0.6
- C=CCC(O)C(C)=O → C=CC.CC(=O)C=O: 20.5 ± 0.3, 44.7 ± 0.3
- C=CCC(O)C(=O)CCF → C=CC.O=CC(=O)CCF: 20.2 ± 0.7, 46.8 ± 0.7
- C=CCOC(C)OCN → C=CC.CC(=O)OCN: -18.1 ± 0.6, 49.8 ± 0.6
- CC(C)C(O)C(=O)CF → C=CC.O/C=C(/O)CF: 39.9 ± 0.6, 59.7 ± 0.6
- CC(C)C1(O)CCCC1=N → C=CC.NC1=C(O)CCC1: 28.5 ± 0.7, 63.8 ± 0.7
- C#C[Si](Cl)(CC)CCC → C=C=[Si](Cl)CC.C=CC: 60.5 ± 0.6, 64.6 ± 0.6
- C#CC(=O)N(CF)C(C)C → C#C/C(O)=N/CF.C=CC: 34.7 ± 0.7, 67.1 ± 0.7
- C/N=C(\CC(C)C)C(C)O → C=C(NC)C(C)O.C=CC: 28.7 ± 0.7, 67.7 ± 0.7
- C#CC(=O)N(CF)C(C)C → C#CC(=O)NCF.C=CC: 21.1 ± 0.7, 78.8 ± 0.7
- C=C(F)NCCC → C=C(N)F.C=CC: 18.9 ± 0.5, 83.0 ± 0.5
- C=C(C)[Si](C)(C)N → C=CC.C=[Si](C)N: 52.5 ± 0.5, 84.0 ± 0.5